Computed reactant, transition state and product (electronic energies, gas phase; ±0.02 eV)

CCC(CC)SSC → C=S.CCC(S)CC

Start (Å)
C 1.052 2.505 -0.175
C 0.703 1.253 -0.969
C 0.305 0.051 -0.119
C 1.357 -0.330 0.922
C 1.180 -1.734 1.485
S -1.266 0.334 0.781
S -2.650 0.394 -0.702
C -3.061 -1.355 -0.915
H 1.280 3.329 -0.849
H 1.923 2.348 0.461
H 0.220 2.807 0.458
H -0.114 1.470 -1.660
H 1.558 0.954 -1.581
H 0.131 -0.805 -0.774
H 2.337 -0.246 0.442
H 1.350 0.401 1.734
H 0.221 -1.836 1.991
H 1.217 -2.476 0.686
H 1.967 -1.968 2.198
H -3.849 -1.398 -1.665
H -3.423 -1.770 0.020
H -2.198 -1.914 -1.267

Saddle point (Å), 3.06 eV above the start
C 1.083 2.497 0.067
C 0.801 1.320 -0.856
C 0.283 0.059 -0.165
C 1.258 -0.520 0.857
C 0.834 -1.873 1.409
S -1.330 0.396 0.617
S -2.672 0.438 -1.322
C -2.909 -1.225 -1.193
H 1.427 3.352 -0.512
H 1.854 2.261 0.799
H 0.188 2.800 0.609
H 0.078 1.611 -1.619
H 1.715 1.036 -1.384
H 0.071 -0.696 -0.929
H 2.224 -0.615 0.354
H 1.397 0.189 1.675
H -0.090 -1.798 1.981
H 0.669 -2.588 0.602
H 1.600 -2.278 2.068
H -3.870 -1.574 -0.839
H -2.024 -0.903 0.133
H -2.347 -1.876 -1.850

Product (Å), 1.36 eV from the start
C 1.114 2.554 0.354
C 0.699 1.414 -0.569
C 0.243 0.142 0.144
C 1.350 -0.512 0.963
C 0.976 -1.883 1.507
S -1.225 0.563 1.154
S -2.741 0.028 -2.069
C -3.214 -1.430 -2.561
H 1.414 3.423 -0.229
H 1.955 2.273 0.988
H 0.293 2.858 1.003
H -0.105 1.748 -1.225
H 1.540 1.142 -1.212
H -0.104 -0.558 -0.617
H 2.226 -0.607 0.314
H 1.630 0.146 1.786
H 0.156 -1.810 2.220
H 0.668 -2.551 0.701
H 1.820 -2.343 2.018
H -4.258 -1.727 -2.547
H -1.689 -0.683 1.295
H -2.507 -2.174 -2.918

Changing bonds at start, saddle and product (Å; atoms numbered as listed): S6-S7 2.03, 2.36, 3.60; C8-H21 1.09, 1.63, 4.21; S6-H21 3.11, 1.55, 1.34